Computed reactions and their energies (electronic energies, gas phase; relative to separate molecules; products apart, ions in contact; closed-shell steps only; ±0.6 kcal/mol)

# C=NC(C)(/C=C/C)OC
→ C#N.CC/C=C(\C)OC: ΔE 2.2 kcal/mol  (loss of hydrogen cyanide)
→ C/C=C/C(C)=N\C.C=O: ΔE 8.3 kcal/mol  (loss of formaldehyde)
→ C=N/C(C)=C\CC.C=O: ΔE 12.5 kcal/mol  (loss of formaldehyde)
→ CO[C@]1(C)[C@@H]2[C@H](C)CN21: ΔE 17.3 kcal/mol
→ C=NC(=C)/C=C/C.CO: ΔE 15.8 kcal/mol  (loss of methanol)
→ C=C[C@H]1N(C)[C@]1(C)OC: ΔE 15.2 kcal/mol

---

# C=CC(=O)C/N=C/O
→ C=CC(=O)CNC=O: ΔE -14.8 kcal/mol  ([1,3] hydrogen shift)
→ C=CC1(O)CN1C=O: ΔE 16.4 kcal/mol
→ C=NC(O)CC=C=O: ΔE 13.3 kcal/mol  ([3,3] sigmatropic shift)
→ C=C[C@H]1C=N[C@@H](O)O1: ΔE 3.3 kcal/mol
→ C[C@H]1C(=O)C=N[C@H]1O: ΔE -11.8 kcal/mol
→ C=CC(=C)O.N#CO: ΔE 26.6 kcal/mol
→ C=C=C(O)C/N=C/O: ΔE 24.3 kcal/mol  ([1,3] hydrogen shift)

---

# C1OC2PN12.N=CC(O)S
→ O[C@H](S)CNP1[C@H]2OCN21: ΔE -30.5 kcal/mol  (addition)

---

# C=CC(C)/C(O)=C\F
→ C[C@H]1[C@@H](C)C(=O)[C@@H]1F: ΔE -11.6 kcal/mol
→ C[C@@H]1[C@@H](C)C(=O)[C@H]1F: ΔE -13.4 kcal/mol
→ C[C@H]1CC[C@H](F)C1=O: ΔE -30.8 kcal/mol
→ C[C@H]1[C@@H]2C[C@H](F)[C@]12O: ΔE 7.0 kcal/mol
→ C=C1[C@H](C)[C@]1(O)CF: ΔE 16.3 kcal/mol

---

# CC(Cl)C(C)(C)CCN
→ C=CC(C)(C)CCN.Cl: ΔE 20.7 kcal/mol  (loss of hydrogen chloride)
→ C=CC(C)(C)C(C)Cl.N: ΔE 13.6 kcal/mol  (loss of ammonia)
→ C=C(C)CCN.CCCl: ΔE 23.2 kcal/mol
→ C=N.CC(Cl)C(C)(C)C: ΔE 20.1 kcal/mol

---

# B/C=N/OCOC
→ COCON1BC1: ΔE 6.4 kcal/mol
→ BC#N.COCO: ΔE -31.6 kcal/mol

---

# C=CCBC(=C)O
→ C=C1BO1.C=CC: ΔE 18.3 kcal/mol  (loss of propene)
→ C=C(O)B1CCC1: ΔE -1.9 kcal/mol
→ O=C1BCCCC1: ΔE -17.8 kcal/mol
→ C=C1BCC(C)O1: ΔE -11.4 kcal/mol
→ CC1(O)BC=CC1: ΔE -12.3 kcal/mol
→ C#CBCC=C.O: ΔE 24.6 kcal/mol  (loss of water)

---

# CC#CC#CON1NO1
→ CC#CC#CO/N=[NH+]/[O-]: ΔE -36.6 kcal/mol  (ring opening)

---

# CC#C[C@](C)(OC)[C@H](C)F
→ C=O.CC=C=C(C)C(C)F: ΔE 11.2 kcal/mol  (loss of formaldehyde)
→ C=CF.CC=C=C(C)OC: ΔE 26.8 kcal/mol

---

# CC/C=C(\F)NC(N)Cl
→ CC/C=C(F)/N=C\N.Cl: ΔE 6.0 kcal/mol  (loss of hydrogen chloride)
→ CC/C=C(\F)NC=[NH2+].[Cl-]: ΔE -9.6 kcal/mol  (dissociation)
→ CCCC(=N)F.N=CCl: ΔE 5.9 kcal/mol
→ CCC=C=NC(N)Cl.F: ΔE 20.5 kcal/mol  (loss of hydrogen fluoride)
→ CC/C=C(\F)NC=N.Cl: ΔE 9.1 kcal/mol  (loss of hydrogen chloride)
→ CCC/C(F)=N/C(N)Cl: ΔE -9.1 kcal/mol  ([1,3] hydrogen shift)

---

# CC1NOC(=O)NO1
→ CC1NOC(O)=NO1: ΔE 7.8 kcal/mol  ([1,3] hydrogen shift)
→ C/C=N/OC(=O)NO: ΔE -0.5 kcal/mol
→ CC1(N)ONC(=O)O1: ΔE -48.4 kcal/mol
→ C=CNOC(=O)NO: ΔE 11.7 kcal/mol
→ CC(=N)ONC(=O)O: ΔE -46.6 kcal/mol

---

# CCC(C)(C)/C(=N\C)N(C)C
→ C.C=N/C(=C(/C)CC)N(C)C: ΔE 18.5 kcal/mol  (loss of methane)
→ C.C=N/C(=C(\C)CC)N(C)C: ΔE 18.6 kcal/mol  (loss of methane)
→ C/N=C(\C(C)C)N(C)C.C=C: ΔE 20.5 kcal/mol  (loss of ethylene)